Reactions found by calculation (gas phase, electronic energies; products in contact; machine-learned potential, ±2 kJ/mol)

COC[CH2:2]/[CH:1]=[N:3]/[OH2+:4]>>COC[CH2:2][N+:3]#[CH:1].[OH2:4]
broken C1-C2, N3-O4; formed C2-N3
energy change -199 kJ/mol, activation energy 48 kJ/mol

COCC/C=[N:1]/[OH2+:2]>>COCC/C=[NH+:1]/[OH:2]
broken O2-H3; formed N1-H3
energy change -127 kJ/mol, activation energy 55 kJ/mol

COCC/[CH:1]=[N:2]/[OH2+:3]>>COCC[C:1]#[NH+:2].[OH2:3]
broken C1-H4, N2-O3; formed N2-H4
energy change -244 kJ/mol, activation energy 86 kJ/mol

---

O/C(CCF)=[N:1]/[OH2+:2]>>O/C(CCF)=[NH+:1]/[OH:2]
broken O2-H3; formed N1-H3
energy change -81 kJ/mol, activation energy 127 kJ/mol

O/C(=N/[OH2+:2])[CH2:1][CH2:3][F:4]>>O/C(N=[OH+:2])=[CH:1]\[CH3:3].[FH:4]
broken C1-H5, O2-H6, C3-F4; formed C3-H5, F4-H6
energy change +67 kJ/mol, activation energy 144 kJ/mol

O/C(=N/[OH2+:2])[CH2:1][CH2:3][F:4]>>O/C(N=[OH+:2])=[CH:1]/[CH3:3].[FH:4]
broken C1-H5, O2-H6, C3-F4; formed C3-H5, F4-H6
energy change +67 kJ/mol, activation energy 155 kJ/mol

[OH2+]/[N:1]=C(\CCF)[OH:2]>>[OH2+][NH:1]C(CCF)=[O:2]
broken O2-H3; formed N1-H3
energy change +45 kJ/mol, activation energy 200 kJ/mol

---

OC/C(OC(F)(F)F)=[N:1]\[OH2+:2]>>OC/C(OC(F)(F)F)=[NH+:1]\[OH:2]
broken O2-H3; formed N1-H3
energy change -72 kJ/mol, activation energy 166 kJ/mol

F[C:4](F)(F)[O:3]/C(C[OH:5])=[N:1]/[OH2+:2]>>F[C:4](F)(F)[N:1](C(C[OH2+:5])=[O:3])[OH:2]
broken O2-H6, O3-C4; formed N1-C4, O5-H6
energy change +9 kJ/mol, activation energy 260 kJ/mol

OC/C(=N\[OH2+:1])O[C:2](F)(F)[F:3]>>OC/C(=N\[OH:1])[O+]=[C:2](F)F.[FH:3]
broken O1-H4, C2-F3; formed F3-H4
energy change +109 kJ/mol, activation energy 260 kJ/mol

---

S/[C:1]([CH2:2]C1CC1)=[N:3]\[OH2+:4]>>[OH2:4].[SH+]=[C:1]=[N:3][CH2:2]C1CC1
broken C1-C2, N3-O4; formed C2-N3
energy change -190 kJ/mol, activation energy 20 kJ/mol

C1CC1C/C(=N/[OH2+:1])[SH:2]>>C1CC1C/C(=N/[OH:1])[SH2+:2]
broken O1-H3; formed S2-H3
energy change -5 kJ/mol, activation energy 40 kJ/mol

S/C(CC1CC1)=[N:1]\[OH2+:2]>>S/C(CC1CC1)=[NH+:1]\[OH:2]
broken O2-H3; formed N1-H3
energy change -115 kJ/mol, activation energy 128 kJ/mol

---

C(/COc1ccccc1)=[N:1]\[OH2+:2]>>C(/COc1ccccc1)=[NH+:1]\[OH:2]
broken O2-H3; formed N1-H3
energy change -127 kJ/mol, activation energy 141 kJ/mol

---

NC/C(c1ccco1)=[N:1]/[OH2+:2]>>NC/C(c1ccco1)=[NH+:1]/[OH:2]
broken O2-H3; formed N1-H3
energy change -137 kJ/mol, activation energy 146 kJ/mol

c1c[c:2](/C(C[NH2:4])=N\[OH2+:1])[o:3]c1>>C(=C/[OH:3])/C=[C:2]1\C(=N/[OH:1])C[NH2+:4]1
broken O1-H5, C2-O3; formed C2-N4, O3-H5
energy change +1 kJ/mol, activation energy 160 kJ/mol

---

C/[C:1]([CH2:2]C1CC1)=[N:3]\[OH2+:4]>>C[C:1]#[N+:3][CH2:2]C1CC1.[OH2:4]
broken C1-C2, N3-O4; formed C2-N3
energy change -221 kJ/mol, activation energy 5 kJ/mol

C/C(CC1CC1)=[N:1]\[OH2+:2]>>C/C(CC1CC1)=[NH+:1]\[OH:2]
broken O2-H3; formed N1-H3
energy change -121 kJ/mol, activation energy 135 kJ/mol

---

Cc1ccc(C/C=[N:1]\[OH2+:2])cc1>>Cc1ccc(C/C=[NH+:1]\[OH:2])cc1
broken O2-H3; formed N1-H3
energy change -93 kJ/mol, activation energy 156 kJ/mol